Calculated relative energies of isomers, kcal/mol (electronic energies, gas phase; best shapes found; ±0.6 kcal/mol)

BrP1C=C=COCC1 < C=C=CP(C=O)CBr < C#CCP(C=O)CBr < BrCP1C=C=COC1
0.0, 10.9, 11.8, 28.9